Lowest calculated barriers found (gas phase, no zero-point energy; relative to separate molecules; ±3 kJ/mol)

C=CCON=S.CSC(=N)Br
→ CSC(N)(Br)C/C=C\ON=S: ΔE -72 kJ/mol, barrier 165 kJ/mol